[1,2] hydrogen shift, calculated reaction energy and barrier (gas phase, electronic energies; closed-shell steps only)

(reaction energy, barrier; kcal/mol)
NCC1=NC=CC1=O | [NH2+]=CC1N=CC=C1[O-] | 13.5 ± 0.6 | 36.6 ± 0.6
OC1=C(O)NC1 | [O-]C1C[NH+]=C1O | 16.9 ± 0.4 | 56.3 ± 0.4
CC(C)=C1NN1 | CC(C)=C1[N-][NH2+]1 | 21.0 ± 0.4 | 45.1 ± 0.4
CCC1(C(C)=N)NCC=C1O | CCC1(C(C)=N)[NH2+]C=C[C-]1O | 54.5 ± 0.8 | 81.1 ± 0.8
C=C1NO1 | C=C1[N-][OH+]1 | 34.5 ± 0.3 | 50.3 ± 2.0
SC1=CNO1 | [SH+]=C1C[N-]O1 | 27.0 ± 0.4 | 46.9 ± 0.3